Calculated start, saddle point and product (electronic energies, gas phase; machine-learned potential, ±2 kJ/mol)

C/C=C(/CC)CF → C=CC(=C)CC.F (loss of hydrogen fluoride)

Start (Å)
C 0.252 0.949 2.411
C 0.609 0.840 0.963
C -0.106 0.277 -0.018
C 0.403 0.230 -1.432
C 0.566 -1.191 -1.970
C -1.452 -0.334 0.224
F -1.337 -1.705 0.475
H -0.660 0.416 2.663
H 1.054 0.543 3.026
H 0.132 1.995 2.697
H 1.570 1.265 0.687
H 1.357 0.756 -1.482
H -0.292 0.775 -2.078
H 0.952 -1.172 -2.987
H -0.383 -1.723 -1.977
H 1.255 -1.760 -1.349
H -1.962 0.103 1.078
H -2.086 -0.229 -0.658

Saddle point (Å), 257 kJ/mol above the start
C 0.256 0.487 2.258
C 0.710 0.671 0.926
C -0.147 0.650 -0.180
C 0.400 0.390 -1.559
C 0.655 -1.097 -1.798
C -1.478 0.462 0.113
F -1.397 -1.264 1.375
H -0.411 -0.537 2.003
H 1.021 0.415 3.018
H -0.603 1.078 2.569
H 1.771 0.560 0.723
H 1.327 0.953 -1.685
H -0.297 0.772 -2.305
H 1.017 -1.275 -2.810
H -0.258 -1.671 -1.648
H 1.395 -1.479 -1.096
H -1.932 0.831 1.015
H -2.159 0.093 -0.642

Product (Å), 25 kJ/mol from the start
C 0.225 0.509 2.210
C 0.594 0.657 0.930
C -0.318 0.819 -0.218
C 0.200 0.332 -1.544
C 0.434 -1.177 -1.567
C -1.521 1.388 -0.085
F 0.159 -2.509 1.614
H 0.227 -1.586 1.620
H 0.962 0.435 2.995
H -0.819 0.469 2.495
H 1.654 0.658 0.694
H 1.142 0.845 -1.760
H -0.502 0.614 -2.328
H 0.848 -1.490 -2.524
H -0.499 -1.714 -1.402
H 1.128 -1.485 -0.786
H -1.864 1.772 0.866
H -2.179 1.501 -0.935

Bond lengths, start to saddle to product (Å; atoms in order): C1–H8 1.09, 1.25, 2.18; C6–F7 1.40, 2.14, 4.57; F7–H8 3.12, 1.38, 0.93


FC(=S)/N=C1\NNO1 → N=N.O=C=NC(F)=S (retro-[2+2] cycloaddition)

Start (Å)
F -3.143 -0.463 0.584
C -1.896 -0.008 0.604
S -1.575 1.412 1.342
N -1.078 -0.890 -0.016
C 0.119 -0.529 -0.259
N 0.906 0.589 -0.180
N 2.052 -0.240 -0.513
O 1.083 -1.327 -0.765
H 0.922 1.130 0.677
H 2.330 0.032 -1.458

Saddle point (Å), 88 kJ/mol above the start
F -3.138 -0.305 0.365
C -1.876 0.085 0.481
S -1.541 1.527 1.165
N -1.051 -0.874 0.017
C 0.186 -0.645 -0.226
N 0.983 0.482 0.014
N 2.153 0.076 -0.490
O 0.999 -1.518 -0.751
H 0.977 0.896 0.939
H 2.028 -0.018 -1.498

Product (Å), -133 kJ/mol from the start
F -2.918 -0.421 1.146
C -2.021 -0.021 0.257
S -1.887 1.520 -0.186
N -1.318 -1.116 -0.169
C -0.314 -1.146 -0.866
N 1.343 0.497 0.619
N 2.451 0.625 0.068
O 0.601 -1.352 -1.540
H 1.334 1.132 1.426
H 2.449 -0.011 -0.742

Changing bonds at start, saddle and product (Å; atoms numbered as listed): C5–N6 1.37, 1.40, 2.77; N7–O8 1.48, 1.99, 3.15


CC#CN(N)BCC → CCBN1[C-]=C(C)[NH2+]1 (ring closure (ring of 4))

Start (Å)
C 3.000 -0.968 -1.687
C 1.689 -0.382 -1.420
C 0.608 0.104 -1.211
N -0.613 0.643 -0.950
N -1.175 1.328 -2.079
B -1.258 0.527 0.297
C -0.586 -0.253 1.480
C -1.336 -0.174 2.808
H 3.716 -0.203 -1.980
H 3.381 -1.464 -0.797
H 2.942 -1.705 -2.485
H -1.341 2.284 -1.794
H -2.079 0.912 -2.259
H -2.332 1.049 0.368
H 0.442 0.104 1.599
H -0.474 -1.298 1.172
H -1.422 0.857 3.151
H -0.833 -0.741 3.590
H -2.348 -0.567 2.711

Saddle point (Å), 224 kJ/mol above the start
C 2.463 -0.334 -2.802
C 1.603 -0.276 -1.618
C 1.330 -0.559 -0.361
N 0.064 0.085 -0.305
N -0.006 0.590 -1.677
B -0.943 0.264 0.642
C -0.794 -0.333 2.085
C -1.919 0.045 3.048
H 2.789 0.651 -3.133
H 3.347 -0.899 -2.501
H 1.996 -0.859 -3.634
H -0.061 1.607 -1.692
H -0.806 0.204 -2.172
H -1.897 0.884 0.262
H 0.176 -0.033 2.490
H -0.725 -1.421 1.995
H -1.981 1.125 3.179
H -1.775 -0.400 4.033
H -2.886 -0.290 2.673

Product (Å), 206 kJ/mol from the start
C 2.372 -0.248 -2.847
C 1.513 -0.209 -1.646
C 1.459 -0.619 -0.350
N 0.145 0.012 -0.222
N 0.151 0.480 -1.611
B -0.905 0.221 0.666
C -0.826 -0.348 2.125
C -1.976 0.084 3.035
H 2.679 0.744 -3.179
H 3.268 -0.806 -2.584
H 1.896 -0.757 -3.688
H 0.127 1.499 -1.679
H -0.607 0.076 -2.162
H -1.836 0.838 0.225
H 0.136 -0.068 2.562
H -0.788 -1.440 2.062
H -2.016 1.168 3.135
H -1.877 -0.337 4.035
H -2.937 -0.239 2.633

Changing bonds at start, saddle and product (Å; atoms numbered as listed): C2–N5 3.40, 1.83, 1.53